Calculated reactions, lowest barriers found (electronic energies, gas phase; reactants and products apart; closed-shell steps only; from a machine-learned potential)

From CCP1CCO1
1. C/C=P/CCO; ΔE = 0.57 ± 0.02 eV; activation energy 2.48 ± 0.02 eV
2. C/C=P\CCO; ΔE = 0.60 ± 0.02 eV; activation energy 2.54 ± 0.02 eV
3. C=O.C=PCC; ΔE = 1.50 ± 0.02 eV; activation energy 2.71 ± 0.02 eV  (retro-[2+2] cycloaddition)
4. CC/P=C/CO; ΔE = 0.65 ± 0.02 eV; activation energy 3.68 ± 0.02 eV


From CC(=S)[C@H]1C=C(O)[C@]1(C)F
1. CC(=S)/C=C/C(O)=C(\C)F; ΔE = -0.47 ± 0.03 eV; activation energy 1.21 ± 0.03 eV  (ring opening)
2. C=C(F)/C(O)=C\C=C(\C)S; ΔE = -0.17 ± 0.03 eV; activation energy 1.74 ± 0.03 eV
3. CC(=S)[C@H]1CC(=O)[C@]1(C)F; ΔE = -0.53 ± 0.03 eV; activation energy 2.99 ± 0.03 eV
4. CC(=S)[C@@H](C=C=O)[C@@H](C)F; ΔE = -0.34 ± 0.03 eV; activation energy 3.47 ± 0.03 eV


From CC[C@H](P)O[C@@](C)(S)CN
1. CC(=S)CN.CCC(O)P; ΔE = 0.64 ± 0.03 eV; activation energy 1.75 ± 0.03 eV
2. CC(O)(S)CN.CCC=P; ΔE = 0.39 ± 0.03 eV; activation energy 2.19 ± 0.03 eV
3. CCC(P)O/C(C)=C/N.S; ΔE = 0.83 ± 0.03 eV; activation energy 2.29 ± 0.03 eV  (loss of hydrogen sulfide)
4. C/C=C/P.CC(O)(S)CN; ΔE = 0.41 ± 0.03 eV; activation energy 2.86 ± 0.03 eV
5. C.CCC(P)OC(=S)CN; ΔE = 0.25 ± 0.03 eV; activation energy 3.20 ± 0.03 eV  (loss of methane)
6. CCC(P)OC(C)=S.CN; ΔE = 0.32 ± 0.03 eV; activation energy 3.97 ± 0.03 eV  (loss of methylamine)


From O=C=CC(Cl)C(=O)F
1. O=C1C=CC(F)(Cl)O1; ΔE = -0.54 ± 0.03 eV; activation energy 0.96 ± 0.03 eV
2. O=C(F)/C=C\C(=O)Cl; ΔE = -0.40 ± 0.02 eV; activation energy 1.45 ± 0.02 eV  ([1,3] shift of a group)
3. Cl.O=C=C=CC(=O)F; ΔE = 1.29 ± 0.02 eV; activation energy 2.18 ± 0.03 eV  (loss of hydrogen chloride)
4. O=C1C=C(Cl)C(F)O1; ΔE = -0.50 ± 0.02 eV; activation energy 2.34 ± 0.02 eV
5. O=C1CC(Cl)=C(F)O1; ΔE = -0.12 ± 0.02 eV; activation energy 2.69 ± 0.03 eV
6. F.O=C=CC(Cl)=C=O; ΔE = 1.67 ± 0.02 eV; activation energy 2.78 ± 0.02 eV  (loss of hydrogen fluoride)


From NCC(O)(F)S.SC1CC=CO1
1. O[C@](F)(S)CN[C@@H]1CC[C@@H](S)O1; ΔE = -0.81 ± 0.04 eV; activation energy 2.27 ± 0.04 eV  (addition)
2. NC[C@](O)(F)S[C@@H]1CO[C@@H](S)C1; ΔE = -0.85 ± 0.04 eV; activation energy 2.32 ± 0.04 eV  (addition)
3. NC[C@](O)(F)S[C@H]1CO[C@H](S)C1; ΔE = -0.86 ± 0.04 eV; activation energy 2.34 ± 0.04 eV  (addition)
4. NC[C@](O)(F)S[C@H]1CO[C@@H](S)C1; ΔE = -0.79 ± 0.04 eV; activation energy 2.39 ± 0.04 eV  (addition)
5. O[C@](F)(S)CN[C@H]1CO[C@H](S)C1; ΔE = -0.55 ± 0.04 eV; activation energy 2.66 ± 0.04 eV  (addition)


From CNCNC=S
1. C=NC.N=CS; ΔE = 1.23 ± 0.02 eV; activation energy 1.57 ± 0.02 eV
2. CNC/N=C/S; ΔE = 0.56 ± 0.02 eV; activation energy 1.79 ± 0.02 eV  ([1,3] hydrogen shift)
3. SC1CNCN1; ΔE = 0.11 ± 0.02 eV; activation energy 3.20 ± 0.02 eV